Addition, calculated (electronic energies, gas phase; relative to separate molecules; closed-shell steps only; machine-learned potential)

barrier, reaction energy in kJ/mol
Br.C#CCC=C=O>>C=C(Br)CC=C=O  203 ± 2  -140 ± 2
Cl.O=C=Cc1cccs1>>O=C=CC1=CC(Cl)CS1  117 ± 3  -1 ± 3
C#N.CC(C)(C)C=C=O>>CC(C)(C)C#COC=N  187 ± 3  +89 ± 3
CN(C)/C=C/N.c1ccoc1>>CN(C)[C@H](C=N)[C@H]1C=COC1  181 ± 3  -25 ± 3
CC/C=C\N(C)C.CS>>CCC(CS)CN(C)C  358 ± 3  -98 ± 3
CN=[N+]=[N-].NC=C=O>>CN=[N+]=N/C([O-])=C/N  84 ± 3  -40 ± 2
C=CN(C)C.C=CO>>C=COC(C)N(C)C  101 ± 2  -66 ± 2
C=CC(=C)C.COC(=O)C=C=O>>C=CC(C)(C)OC#CC(=O)OC  196 ± 2  +87 ± 2
C/N=N/C1=CS1.CONC(=O)Br>>CN/N=C1/SC1N(OC)C(=O)Br  86 ± 4  -184 ± 4
NO.O=C=CS>>NOC(=O)CS  164 ± 2  -158 ± 2
C#C/C=C/N(C)C.P>>C=C=CC(P)N(C)C  136 ± 2  -62 ± 2
CN(C)/C=C/c1cccs1.CO>>CN(C)C(/C=C1\CC=CS1)CO  250 ± 9  +1 ± 4
O=C=CCO.c1c[nH]cn1>>O=C=C(CO)C1C=NCN1  232 ± 3  +14 ± 3
CN(C)/C=C/F.O=CO>>CN(C)C(CF)OC=O  55 ± 3  -75 ± 3
Br.O=C=C[SiH3]>>O/C(Br)=C/[SiH3]  149 ± 1  -13 ± 2
C=CC=C=O.O=CO>>O=C/C=C/CC(=O)O  293 ± 1  -119 ± 1
CBC.O=C=CS>>CB(C)O/C=C\S  34 ± 2  -239 ± 2
Br.CO/C=C/N(C)C>>COCC(Br)N(C)C  9 ± 2  -99 ± 2
C=COC.O=C=CO>>COC(C)OC=C=O  150 ± 1  -104 ± 1
Br.C=CN(C)C>>CN(C)CCBr  184 ± 2  -63 ± 2
CS.O=C=CCCl>>CSC(=O)CCCl  124 ± 2  -154 ± 2
O=C=CO.O=[N+]([O-])O>>O=CC(=O)[N+]([O-])(O)O  114 ± 2  -34 ± 2
C#N.CN(C)/C=C/S>>C=NC(C=S)N(C)C  113 ± 2  +14 ± 2
C=P.CN(C)/C=C/N>>CPCN(C)/C=C/N  301 ± 2  -114 ± 2
O=C=C[SiH3].Oc1ccccc1>>O=C[C@H]([SiH3])[C@H]1C=CC=CC1=O  258 ± 3  +23 ± 3